Lowest calculated barriers found (electronic energies, gas phase; relative to the pair in contact; products in contact; machine-learned potential)

Start: O=C=NCC=O.[BH4-]
  B.[O-]C1=NCCO1   barrier 11.2 ± 0.5 kcal/mol; ΔE = 5.7 ± 0.5 kcal/mol
  B.CC=O.N#C[O-]   barrier 31.2 ± 0.5 kcal/mol; ΔE = 2.2 ± 0.5 kcal/mol
  BO[CH-]CN=C=O.[H][H]   barrier 76.8 ± 2.1 kcal/mol; ΔE = 28.7 ± 0.5 kcal/mol
  [BH2-]=O.[C-]#[N+]CC=O.[H][H]   barrier 89.2 ± 2.1 kcal/mol; ΔE = 10.2 ± 0.5 kcal/mol

---

Start: O=C=NCc1cccs1.[OH-]
  O.O=C=NCc1[c-]ccs1   barrier 6.0 ± 0.7 kcal/mol; ΔE = 2.1 ± 0.7 kcal/mol
  O.O=C=NCc1c[c-]cs1   barrier 10.3 ± 0.7 kcal/mol; ΔE = 5.8 ± 0.7 kcal/mol
  N#C[O-].OCc1cccs1   barrier 17.9 ± 0.7 kcal/mol; ΔE = -39.2 ± 0.7 kcal/mol

---

Start: CC(=O)CN=C=O.O=[N+]=O
  CC(=O)CN([O-])C#[O+].N#[O+]   barrier 38.5 ± 0.7 kcal/mol; ΔE = 20.8 ± 0.7 kcal/mol
  C=C(CN=C=O)O[N+](=O)O   barrier 53.2 ± 0.7 kcal/mol; ΔE = 33.5 ± 0.7 kcal/mol